Computed reactions and their energies (gas phase, no zero-point energy; products apart; closed-shell steps only; ±0.02 eV)

reaction, reaction energy (eV)
CC(=N)/C=C/C#CCF >> C=C(N)/C=C/C#CCF  0.12
CC(=N)/C=C/C#CCF >> C=C=C=CC(F)C(C)=N  0.46
CC(=N)/C=C/C#CCF >> CC(=N)C1C=C1/C=C\F  0.68
CC(=N)/C=C/C#CCF >> CC1=NC1C=C=CCF  0.96
CC(=N)/C=C/C#CCF >> C=CC#CCF.CC#N  0.41
OCC/C(F)=C/Br >> C=C(F)CBr.C=O  0.80
OCC/C(F)=C/Br >> C=C/C(F)=C/Br.O  0.44
OCC/C(F)=C/Br >> FC1(CBr)CCO1  -0.12
OCC/C(F)=C/Br >> F.OCC=C=CBr  1.16
OCC/C(F)=C/Br >> OCC/C=C(\F)Br  0.14
C#CC(Br)C1CC1 >> BrC=C=CC1CC1  -0.03
C#CC(Br)C1CC1 >> C=CCC=C=CBr  -0.23
C#CC(Br)C1CC1 >> Br[C@@H]1C2=CCC[C@@H]21  0.31
C#CC(Br)C1CC1 >> C1=CC1.C=C=CBr  2.29
C#CC(Br)C1CC1 >> C=C1[C@@H](Br)[C@H]2C[C@@H]12  -0.45
CC/N=C(\C)C1CCC1 >> CCNC(C)=C1CCC1  0.22
CC/N=C(\C)C1CCC1 >> C/C=N/C(C)=C/CCC  -0.34
CC/N=C(\C)C1CCC1 >> C.C=NC(=C)C1CCC1  1.02